Calculated relative energies of isomers, kcal/mol (electronic energies, gas phase; best shapes found; ±0.5 kcal/mol)

isomer,energy
C=C=CC(=S)CC,0
C#C/C=C(\S)CC,3
C#C/C=C(/S)CC,5